[1,5] shift of a group, calculated (gas phase, no zero-point energy; closed-shell steps only)

reaction energy in kcal/mol
CC1=CC=C2C[C@H](Cl)[C@@]12C → CC1=C(C)[C@]2(C=C1)C[C@@H]2Cl: -6.8 ± 0.7
CC(Cl)(C=O)/C=C(\F)N=C=O → C/C(C=O)=C\C(F)=N/C(=O)Cl: +2.1 ± 0.8
C=CC1=C(OC)NC(C)([SiH3])C1 → CC/C=C1/CC(C)([SiH3])NC1=O: -34.7 ± 0.8
CC1=CC=C2C[C@H](Cl)[C@@]12C → CC1(C)C=CC2=C1C(Cl)C2: +8.1 ± 0.7
CN=C=NC#CCN → C=C=C=N/C(N)=N/C: -5.2 ± 0.6
C=Cn1nccn1 → C=Cn1ccnn1: +5.0 ± 0.5
CC1NC=CC=C1N → CC1C=CC(N)=CN1: +5.6 ± 0.6
COC1=C=CC=CC1 → COC1C=CC#CC1: +23.5 ± 0.3
CCC/N=C(/Cl)C#N → C=NC(Cl)=C=NCC: +29.1 ± 0.6
C=C1CCN=C1N → C=NC(N)=C1CC1: +47.1 ± 0.5